Easiest reactions found, calculated (gas phase, no zero-point energy; reactants and products apart; closed-shell steps only)

Start: C=C1C=NNC1C

| product | barrier (kcal/mol) | reaction energy (kcal/mol) | kind |
|---|---|---|---|
| C=C1[CH-][NH+]=NC1C | 63.9 ± 0.5 | 19.0 ± 0.5 | [1,2] hydrogen shift |
| CC1C/C1=C/N=N | 70.9 ± 0.5 | 38.2 ± 0.5 | [1,5] shift of a group |
| CC1=CN=NC1C | 86.7 ± 0.5 | -1.5 ± 0.5 | [1,5] hydrogen shift |
| C=C1CN=NC1C | 112.8 ± 2.1 | 5.9 ± 0.5 | [1,3] hydrogen shift |


Start: C[C@@H]1P[C@@H](CO)CCC1=O

| product | barrier (kcal/mol) | reaction energy (kcal/mol) | kind |
|---|---|---|---|
| C[C@@H]1P2[C@@H](CO)CC[C@]12O | 58.2 ± 0.7 | 16.3 ± 0.7 |  |
| C=C1CCC(=O)C(C)P1.O | 71.4 ± 0.7 | 10.4 ± 0.7 | loss of water |
| CCPC1CCC(=O)OC1 | 79.5 ± 0.7 | -3.0 ± 0.7 |  |
| C[C@@H]1P[C@@H]2CC[C@@]1(O)[C@@H]2O | 83.8 ± 0.7 | 0.6 ± 0.7 |  |
| C=O.CC1PCCCC1=O | 89.0 ± 0.7 | 17.9 ± 0.7 | loss of formaldehyde |


Start: NOC(=C=O)C1OCOO1

| product | barrier (kcal/mol) | reaction energy (kcal/mol) | kind |
|---|---|---|---|
| C=[O+][O-].NOC(=C=O)C=O | 44.6 ± 0.7 | 46.9 ± 0.7 | retro-[3+2] cycloaddition |
| NOC(C=O)C(=O)OC=O | 54.2 ± 0.7 | -93.1 ± 0.7 |  |


Start: C/C=C(\C)C(=S)C#CNS

| product | barrier (kcal/mol) | reaction energy (kcal/mol) | kind |
|---|---|---|---|
| C/C=C(\C)C(S)=C=C=NS | 36.5 ± 0.7 | -0.4 ± 0.7 | [1,5] hydrogen shift |
| C/C=C(\C)C(=S)C=C=[NH+][S-] | 44.3 ± 0.7 | 5.3 ± 0.8 | [1,4] hydrogen shift |
| C=CC1(C)C(=S)/C1=C\NS | 60.5 ± 0.7 | 8.1 ± 0.7 |  |
| C[C@@H]1SNC#CC(=S)[C@H]1C | 61.6 ± 0.8 | 6.8 ± 0.7 |  |
| C/C=C(\C)C1=C(/C=N\S)S1 | 68.4 ± 0.7 | 4.2 ± 0.7 |  |
| C=C=CC.S=C=C=CNS | 69.5 ± 0.8 | 32.2 ± 0.8 |  |


Start: C=CN1OC1O.CS/N=C\CF

| product | barrier (kcal/mol) | reaction energy (kcal/mol) | kind |
|---|---|---|---|
| C/[S+]=N/[C@@H](CF)C/C=N/[C@@H]([O-])O | 20.9 ± 2.2 | -2.1 ± 2.2 |  |


Start: CCc1ccon1

| product | barrier (kcal/mol) | reaction energy (kcal/mol) | kind |
|---|---|---|---|
| CCN=C=CC=O | 58.7 ± 0.5 | 4.0 ± 0.5 |  |
| CC1N/C1=C\C=O | 67.0 ± 0.5 | 18.5 ± 0.5 |  |
| CCC1=C=CON1 | 107.0 ± 0.5 | 60.3 ± 0.5 |  |
| C=C.c1cnoc1 | 118.1 ± 0.6 | 29.9 ± 0.5 | loss of ethylene |